Calculated barriers for different R in [R]CCl with 1,3-butadiene (addition) (gas phase, electronic energies; relative to separate molecules; lowest routes found; from a machine-learned potential, ±1.4 kcal/mol)

R = acetoxy: C=CC=C.CC(=O)OCCl → C/C=C\CC(Cl)OC(C)=O

| R | barrier relative to R = H (kcal/mol) | reaction energy (kcal/mol) |
|---|---|---|
| chloro | -3.1 | -24.9 |
| cyclopropyl | -1.0 | -23.5 |
| trifluoromethyl | -0.5 | -23.5 |
| H | 0.0 | -22.6 |
| acetoxy | +0.3 | -25.5 |
| hydroxy | +1.5 | -25.4 |
(R = H: 52.8 kcal/mol)